Reactions found by calculation (gas phase, electronic energies; reactants and products apart; closed-shell steps only)

CC([OH:1])=[C:2]=C1C=CCO1 → CC(=[O:1])/[CH:2]=C1\C=CCO1 ([1,3] hydrogen shift): broken O1–H3; formed C2–H3; Ea = 37 ± 1 kcal/mol   reaction energy -32 ± 1 kcal/mol

CC(=C=[C:2]1C=CC[O:3]1)[OH:1] → CC(C#[C:2]/C=C\C[OH:3])=[O:1] (rearrangement): broken O1–H4, C2–O3; formed O3–H4; Ea = 39 ± 1 kcal/mol   reaction energy 5 ± 1 kcal/mol

CC([OH:1])=[C:2]=C1OC[CH:4]=[CH:3]1 → CC(=[O:1])[C:2]1=C2OC[CH2:4][CH:3]21 (rearrangement): broken O1–H5; formed C2–C3, C4–H5; Ea = 75 ± 1 kcal/mol   reaction energy 33 ± 1 kcal/mol

C(=C1C=CCO1)=[C:2]([CH3:1])[OH:3] → C(=C1C=CCO1)=[C:2]=[CH2:1].[OH2:3] (loss of water): broken C1–H4, C2–O3; formed O3–H4; Ea = 77 ± 1 kcal/mol   reaction energy 23 ± 1 kcal/mol

C(=C1C=CCO1)=[C:2]([CH3:1])[OH:3] → C(=C1C=CCO1)=[C:2]=[O:3].[CH4:1] (loss of methane): broken C1–C2, O3–H4; formed C1–H4; Ea = 89 ± 1 kcal/mol   reaction energy 4 ± 1 kcal/mol


C1CC([NH2:1])=C([CH2:2][SH:3])O1 → C1CC(=[NH:1])C(=[CH2:2])O1.[SH2:3] (loss of hydrogen sulfide): broken N1–H4, C2–S3; formed S3–H4; Ea = 34 ± 1 kcal/mol   reaction energy 13 ± 1 kcal/mol

N[C:1]1=[C:2](C[SH:3])OCC1 → N[C@@H:1]1CCO[C@:2]12C[S:3]2 (rearrangement): broken S3–H4; formed C1–H4, C2–S3; Ea = 46 ± 1 kcal/mol   reaction energy 1 ± 1 kcal/mol

N[C:1]1=C(CS)[O:2][CH2:3]C1 → N[C:1]1(C(CS)=[O:2])C[CH2:3]1 ([1,3] shift of a group): broken O2–C3; formed C1–C3; Ea = 51 ± 2 kcal/mol   reaction energy 2 ± 1 kcal/mol

SC[C:2]1=C([NH2:1])CCO1 → SC[CH:2]1OCCC1=[NH:1] ([1,3] hydrogen shift): broken N1–H3; formed C2–H3; Ea = 72 ± 1 kcal/mol   reaction energy -4 ± 1 kcal/mol


C=C([O-:1])[CH2:2]C(=O)OC → C=C([OH:1])/[CH:2]=C(/[O-])OC ([1,3] hydrogen shift): broken C2–H3; formed O1–H3; Ea = 35 ± 1 kcal/mol   reaction energy 1 ± 1 kcal/mol

C=C([O-:1])[CH2:2][C:3](=O)OC → C=C([O:1][C:3](=O)OC)[CH2-:2] ([1,3] shift of a group): broken C2–C3; formed O1–C3; Ea = 42 ± 1 kcal/mol   reaction energy 32 ± 1 kcal/mol

C=C(CC(=O)[O:2][CH3:3])[O-:1] → C=C(CC(=O)[O-:2])[O:1][CH3:3] ([1,5] shift of a group): broken O2–C3; formed O1–C3; Ea = 56 ± 1 kcal/mol   reaction energy -8 ± 1 kcal/mol

COC(=O)CC(=[CH2:1])[O-:2] → COC(=O)CC(=[CH-:1])[OH:2] ([1,3] hydrogen shift): broken C1–H3; formed O2–H3; Ea = 63 ± 1 kcal/mol   reaction energy 42 ± 1 kcal/mol


FC1=C(Br)[CH:2]([Cl:3])CN1[OH:1] → FC1=[N+]([O-:1])C[CH:2]=C1Br.[ClH:3] (loss of hydrogen chloride): broken O1–H4, C2–Cl3; formed Cl3–H4; Ea = 26 ± 1 kcal/mol   reaction energy 16 ± 1 kcal/mol

ON1C[CH:1]([Cl:2])C(Br)=[C:3]1F → ON1C[CH:1]=C(Br)[C:3]1(F)[Cl:2] ([1,3] shift of a group): broken C1–Cl2; formed Cl2–C3; Ea = 34 ± 1 kcal/mol   reaction energy -3 ± 1 kcal/mol

FC1=[C:3](Br)C(Cl)C[N:2]1[OH:1] → FC1=[N:2]C[C@H](Cl)[C@@:3]1(Br)[OH:1] ([1,3] shift of a group): broken O1–N2; formed O1–C3; Ea = 41 ± 2 kcal/mol   reaction energy -44 ± 1 kcal/mol

FC1=C(Br)[CH:3](Cl)C[N:2]1[OH:1] → FC1=[N:2]C[C:3](Cl)=C1Br.[OH2:1] (loss of water): broken O1–N2, C3–H4; formed O1–H4; Ea = 42 ± 2 kcal/mol   reaction energy -34 ± 1 kcal/mol

F[C:3]1=[C:2](Br)C(Cl)CN1[OH:1] → F[C@@:3]12N(C[C@H](Cl)[C@H:2]1Br)[O:1]2 (rearrangement): broken O1–H4; formed O1–C3, C2–H4; Ea = 70 ± 1 kcal/mol   reaction energy 0 ± 1 kcal/mol

FC1=C(Br)C(Cl)[CH2:3][N:2]1[OH:1] → F/C(=C(\Br)C(Cl)[CH3:3])[N:2]=[O:1] (rearrangement): broken O1–H4, N2–C3; formed C3–H4; Ea = 111 ± 1 kcal/mol   reaction energy 16 ± 1 kcal/mol


C[C:1]#C[C:2]1(C)NN[CH2:3][O:4]1 → C[CH:1]=C=[C:2](C)NN[CH:3]=[O:4] (rearrangement): broken C2–O4, C3–H5; formed C1–H5; Ea = 53 ± 1 kcal/mol   reaction energy -11 ± 1 kcal/mol

CC1(C#[C:1]C)OCN[NH:2]1 → CC12[C-]=[C:1](C)[NH+:2]1NCO2 (ring closure (ring of 4)): formed C1–N2; Ea = 57 ± 1 kcal/mol   reaction energy 54 ± 1 kcal/mol

C[C:1]#C[C:2]1(C)OC[NH:4][NH:3]1 → C[CH:1]=C=[C:2](C)OC[N:4]=[NH:3] (rearrangement): broken C2–N3, N4–H5; formed C1–H5; Ea = 66 ± 1 kcal/mol   reaction energy 15 ± 1 kcal/mol

CC1([C:2]#[C:1]C)N[NH:3]CO1 → CC12N[N:3](CO1)/[C:2]2=[CH:1]/C (rearrangement): broken N3–H4; formed C1–H4, C2–N3; Ea = 93 ± 1 kcal/mol   reaction energy 11 ± 1 kcal/mol


CN=[C:1]=C(C)[CH2:2][NH:3][CH3:4] → C/N=[CH:1]/C(C)=[CH2:2].[NH:3]=[CH2:4] (fragmentation): broken C2–N3, C4–H5; formed C1–H5; Ea = 56 ± 1 kcal/mol   reaction energy 4 ± 1 kcal/mol

CN=[C:1]=[C:2](C)C[NH:3]C → C/N=[CH:1]/[C:2]1(C)C[N:3]1C (rearrangement): broken N3–H4; formed C1–H4, C2–N3; Ea = 59 ± 2 kcal/mol   reaction energy 0 ± 1 kcal/mol

CNC[C:2](C)=C=N[CH3:1] → CNC[CH:2](C)[C]N=[CH2:1] ([1,4] hydrogen shift): broken C1–H3; formed C2–H3; Ea = 67 ± 1 kcal/mol   reaction energy 20 ± 1 kcal/mol


OSSC1CCC/C1=[C:2](\[NH2:1])[F:3] → OSSC1CCCC1=[C:2]=[NH:1].[FH:3] (loss of hydrogen fluoride): broken N1–H4, C2–F3; formed F3–H4; Ea = 49 ± 1 kcal/mol   reaction energy 22 ± 1 kcal/mol

N/[C:1](F)=C1\CCC[CH:2]1[S:3]S[OH:4] → N[CH:1](F)C1=[CH:2]CCC1.S(=[S:3])=[O:4] (fragmentation): broken C2–S3, O4–H5; formed C1–H5; Ea = 56 ± 1 kcal/mol   reaction energy 11 ± 1 kcal/mol


ClN1O[CH:4]=C1[SH:3].N#C[C:1]1=[N:2]C1=N → N#C[C@:1]1([C@@H:4]2ON(Cl)C2=[S:3])C(=N)[NH:2]1 (addition): broken S3–H5; formed C1–C4, N2–H5; Ea = 11 ± 1 kcal/mol   reaction energy -45 ± 1 kcal/mol

ClN1OC=C1[SH:3].N#C[C:1]1=NC1=[NH:2] → N#C[C:1]1([S:3]C2=CON2Cl)N=C1[NH2:2] (addition): broken S3–H4; formed C1–S3, N2–H4; Ea = 26 ± 1 kcal/mol   reaction energy -43 ± 1 kcal/mol


C[C@@:1](CP)([NH2:2])[C@@H:3](CO)CCl → C/[C:1](CP)=[C:3](\CO)CCl.[NH3:2] (loss of ammonia): broken C1–N2, C3–H4; formed N2–H4; Ea = 68 ± 1 kcal/mol   reaction energy 15 ± 1 kcal/mol

C[C@@](N)([C@H](CCl)C[OH:3])[CH2:1][PH2:2] → CC(N)(C(CCl)C[O:3][PH2:2])[CH3:1] (rearrangement): broken C1–P2, O3–H4; formed C1–H4, P2–O3; Ea = 89 ± 1 kcal/mol   reaction energy -6 ± 1 kcal/mol

C[C@](N)(CP)[C@H:1](CCl)[CH2:2][OH:3] → CC(N)(CP)[CH2:1]CCl.[CH2:2]=[O:3] (loss of formaldehyde): broken C1–C2, O3–H4; formed C1–H4; Ea = 97 ± 1 kcal/mol   reaction energy 18 ± 1 kcal/mol


CO[C@@H](C)C[C@@H:2]([NH:1]C)[OH:3] → COC(C)C[CH:2]=[O:3].C[NH2:1] (loss of methylamine): broken N1–C2, O3–H4; formed N1–H4; Ea = 42 ± 1 kcal/mol   reaction energy 16 ± 1 kcal/mol

CO[C@@H](C)C[C@@H:2]([NH:1]C)[OH:3] → COC(C)C/[CH:2]=[N:1]\C.[OH2:3] (loss of water): broken N1–H4, C2–O3; formed O3–H4; Ea = 54 ± 1 kcal/mol   reaction energy 16 ± 1 kcal/mol

CN[C@@H:1]([OH:2])[CH2:3][C@H](C)OC → CN[CH:1]=[O:2].COC(C)[CH3:3] (fragmentation): broken C1–C3, O2–H4; formed C3–H4; Ea = 76 ± 1 kcal/mol   reaction energy 0 ± 1 kcal/mol

CO[C@@H](C)[CH2:3][C@H:2](O)[NH:1]C → C/[N:1]=[CH:2]/O.COC(C)[CH3:3] (fragmentation): broken N1–H4, C2–C3; formed C3–H4; Ea = 100 ± 1 kcal/mol   reaction energy 12 ± 1 kcal/mol

CO[C@@H](C)[CH2:3][C@H:2](O)[NH:1]C → CO[C@@H](C)[C@H:3]([NH:1]C)[CH2:2]O (rearrangement): broken N1–C2, C3–H4; formed N1–C3, C2–H4; Ea = 126 ± 1 kcal/mol   reaction energy 8 ± 1 kcal/mol


C[N:1]1[O:2][C@H:3]2N=C[C@@H:4]1N2 → C[N:1]=[O:2].c1n[cH:3][nH][cH:4]1 (retro-[4+2] cycloaddition): broken N1–C4, O2–C3; Ea = 17 ± 1 kcal/mol   reaction energy -4 ± 1 kcal/mol

CN1O[C@H:1]2[N:2]=C[C@@H]1[NH:3]2 → CN1O[CH:1]=[N:3]C1C=[NH:2] (rearrangement): broken C1–N2, N3–H4; formed N2–H4; Ea = 58 ± 1 kcal/mol   reaction energy -9 ± 1 kcal/mol


CC(C(OCCO)=[CH2:2])=[CH2:1] → CC1=C(OCCO)[CH2:2][CH2:1]1 (ring closure (ring of 4)): formed C1–C2; Ea = 49 ± 1 kcal/mol   reaction energy 8 ± 1 kcal/mol

C=C(C)C(=[CH2:1])[O:2][CH2:3][CH2:4]O → C=C(C)C([CH3:1])=[O:2].O[CH:4]=[CH2:3] (fragmentation): broken O2–C3, C4–H5; formed C1–H5; Ea = 52 ± 1 kcal/mol   reaction energy 2 ± 1 kcal/mol

C=C(OCC[OH:3])[C:2](C)=[CH2:1] → C=C1OCC[O:3][CH2:1][CH:2]1C (rearrangement): broken O3–H4; formed C1–O3, C2–H4; Ea = 66 ± 1 kcal/mol   reaction energy -2 ± 1 kcal/mol